Isomers by computed energy, kcal/mol (electronic energies, gas phase; best shapes found; machine-learned potential, ±0.4 kcal/mol)

isomer,energy
NC1CSCS1,0.0
N/C=C\SCS,14.3
C=C(N)SCS,16.3
NCC1SCS1,16.5
N/C=C/SCS,16.9
N=CCSCS,17.5

isomer,energy
COC(=C=O)CC(=N)F,0.0
C/N=C(\F)OC#COC,44.9
COC#COC1(F)CN1,61.7